Calculated reactions, lowest barriers found (gas phase, electronic energies; products apart)

**CCN1SCN=C=C1C**
- C=S.CC/N=C(\C)C#N: barrier 73 ± 3 kJ/mol; ΔE = -83 ± 3 kJ/mol

**C=C(F)C(C)=C=S**
- CC1=C(F)CC1=S: barrier 117 ± 2 kJ/mol; ΔE = -7 ± 2 kJ/mol
- C=C=C(C)C(F)=S: barrier 227 ± 2 kJ/mol; ΔE = 18 ± 2 kJ/mol
- C=C(F)C(=C)C=S: barrier 280 ± 2 kJ/mol; ΔE = 4 ± 2 kJ/mol
- C/C(F)=C1\CC1=S: barrier 298 ± 2 kJ/mol; ΔE = 96 ± 2 kJ/mol
- C#CC(C)=C=S.F: barrier 326 ± 2 kJ/mol; ΔE = 120 ± 2 kJ/mol
- C=C(F)C1=C(S)C1: barrier 337 ± 2 kJ/mol; ΔE = 121 ± 2 kJ/mol

**COC(C)(F)/N=C(\F)OCN**
- C=N.COC(C)(F)NC(=O)F: barrier 87 ± 3 kJ/mol; ΔE = 4 ± 3 kJ/mol
- COC(C)(F)N(CN)C(=O)F: barrier 146 ± 3 kJ/mol; ΔE = -72 ± 3 kJ/mol
- C/C(F)=N/C(F)OCN.C=O: barrier 252 ± 3 kJ/mol; ΔE = 98 ± 3 kJ/mol

**COCC(=[NH2+])O[BH-](C)C**
- C.CBOC(=N)COC: barrier 132 ± 3 kJ/mol; ΔE = 0 ± 3 kJ/mol
- CBOC(C)(N)COC: barrier 154 ± 3 kJ/mol; ΔE = -61 ± 3 kJ/mol
- CBC.COCC(=N)O: barrier 226 ± 3 kJ/mol; ΔE = 120 ± 3 kJ/mol
- COCC(N)OB(C)C: barrier 302 ± 3 kJ/mol; ΔE = -83 ± 3 kJ/mol

**C=C1CC(=S)OCC1C**
- C=C1C=C(S)OCC1C: barrier 215 ± 3 kJ/mol; ΔE = 10 ± 3 kJ/mol
- C[C@H]1COC(=S)[C@H]2C[C@@H]12: barrier 261 ± 9 kJ/mol; ΔE = 19 ± 3 kJ/mol
- C=C(CC=S)C(C)C=O: barrier 306 ± 3 kJ/mol; ΔE = 63 ± 3 kJ/mol
- C=C(C=C=S)C(C)CO: barrier 309 ± 3 kJ/mol; ΔE = 95 ± 3 kJ/mol
- C[C@]12CC(=S)OC[C@H]1C2: barrier 355 ± 9 kJ/mol; ΔE = 21 ± 3 kJ/mol
- C=C1CC(=S)CC1CO: barrier 394 ± 3 kJ/mol; ΔE = 21 ± 3 kJ/mol

**C[Si@@]1(F)C[C@@H](S)C1**
- C=CC[Si](C)(F)S: barrier 222 ± 2 kJ/mol; ΔE = -82 ± 2 kJ/mol
- C[C@H]1C[Si@@](C)(F)S1: barrier 245 ± 2 kJ/mol; ΔE = -106 ± 2 kJ/mol
- C=CS.C=[Si](C)F: barrier 265 ± 2 kJ/mol; ΔE = 234 ± 2 kJ/mol
- C[Si](C)(F)CC=S: barrier 284 ± 2 kJ/mol; ΔE = -33 ± 2 kJ/mol
- C[Si](C)(F)/C=C/S: barrier 303 ± 9 kJ/mol; ΔE = -25 ± 2 kJ/mol